[1,6] hydrogen shift, calculated reaction energy (gas phase, no zero-point energy; closed-shell steps only; from a machine-learned potential)

reaction energy in kJ/mol
- C=C(N)C=C=C(N)N → CC(=[NH2+])C=C=C([NH-])N: +82 ± 2
- CC#CC(=O)C(=N)CC → C=C=C=C([O-])C(=[NH2+])CC: +104 ± 3
- CB(N)C/C(C#CN)=C/O → C=[B-](N)CC(=C=CN)C=[OH+]: +229 ± 9
- CC1CNN=C(SC#N)C1=N → CC1CN=N/C(=[S+]\[C-]=N)C1=N: +238 ± 3
- N=NC(=S)C1=NC(Cl)CC1 → N/N=C(/[S-])C1=[N+]=C(Cl)CC1: +66 ± 9
- C#CO/C(C)=C/CCC → C=[C-]/[O+]=C(C)\C=C/CC: +147 ± 8